Easiest reactions found, calculated (gas phase, no zero-point energy; reactants and products apart; closed-shell steps only; machine-learned potential)

Reactions of C=C(C)C(P)N(C)N

| product | barrier (kcal/mol) | reaction energy (kcal/mol) |
|---|---|---|
| CC(C)=CP.CN=N | 43.7 ± 0.7 | +10.1 ± 0.6 |
| C=C(C)C=P.CNN | 48.2 ± 0.6 | +14.7 ± 0.6 |
| C=NN.CC(C)=CP | 51.1 ± 0.7 | +7.8 ± 0.6 |
| C=C(C)/C=N/C.NP | 52.8 ± 0.6 | -16.8 ± 0.6 |
| C=NC(P)C(=C)C.N | 68.4 ± 2.1 | -9.4 ± 0.6 |

Reactions of Cn1cnnc1.[SiH3]N1CC1

| product | barrier (kcal/mol) | reaction energy (kcal/mol) |
|---|---|---|
| CN1CN=NC1[SiH2]N1CC1 | 44.3 ± 0.7 | +4.8 ± 0.7 |
| CN1C=NNC1[SiH2]N1CC1 | 63.1 ± 0.7 | +2.1 ± 0.7 |
| Cn1cnnc1[SiH2]N1CC1.[H][H] | 65.3 ± 0.7 | -0.4 ± 0.7 |
| [H][H].c1nncn1C[SiH2]N1CC1 | 69.6 ± 0.7 | +5.3 ± 0.7 |
| Cn1cnnc1CCN[SiH3] | 72.4 ± 0.7 | -42.1 ± 0.7 |

Reactions of ClC1(Cl)CCCO1

| product | barrier (kcal/mol) | reaction energy (kcal/mol) |
|---|---|---|
| Cl.ClC1=CCCO1 | 35.0 ± 0.5 | +18.8 ± 0.5 |
| O=C(Cl)CCCCl | 60.1 ± 0.5 | -12.5 ± 0.5 |
| Cl.Cl[C@]12C[C@H]1CO2 | 75.2 ± 0.5 | +51.7 ± 0.5 |
| C=CCC(O)(Cl)Cl | 80.5 ± 0.5 | +8.0 ± 0.5 |
| OCCC=C(Cl)Cl | 89.9 ± 0.5 | +14.8 ± 0.5 |

Reactions of CS/C=C/CC(C)CCl

| product | barrier (kcal/mol) | reaction energy (kcal/mol) |
|---|---|---|
| C=C(C)C/C=C/SC.Cl | 59.6 ± 0.6 | +17.2 ± 0.6 |
| C/C=C/Cl.C=CCSC | 61.2 ± 0.7 | +25.8 ± 0.6 |
| C=CCCl.C=CCSC | 63.8 ± 0.6 | +27.5 ± 0.6 |
| CC1CC([CH-][S+](C)Cl)C1 | 71.9 ± 0.6 | +31.2 ± 0.6 |
| C=CCC(C)CCl.C=S | 79.1 ± 2.1 | +27.9 ± 0.6 |
| CSC[C@H]1C[C@@H](C)[C@@H]1Cl | 94.0 ± 0.6 | +0.6 ± 0.6 |
| CS[C@H]1CC[C@H](CCl)C1 | 107.8 ± 0.6 | -14.9 ± 0.6 |

Reactions of OC(F)C1(Br)CCC1

| product | barrier (kcal/mol) | reaction energy (kcal/mol) |
|---|---|---|
| F.O=CC1(Br)CCC1 | 46.5 ± 0.6 | +12.1 ± 0.6 |
| Br.OC(F)=C1CCC1 | 62.7 ± 0.6 | +28.6 ± 0.6 |
| O[C@H](F)[C@@H]1CC[C@@H]1Br | 71.2 ± 0.6 | +1.4 ± 0.6 |
| BrC1CCC1.O=CF | 91.8 ± 0.6 | +10.9 ± 0.6 |
| O[C@]1(Br)CCC[C@H]1F | 107.2 ± 0.6 | -13.2 ± 0.6 |

Reactions of CONC1C[BH2-][N+]1(C)C

| product | barrier (kcal/mol) | reaction energy (kcal/mol) |
|---|---|---|
| CO.C[N+]1(C)[BH2-]CC1=N | 62.4 ± 0.6 | -22.0 ± 0.6 |